Loss of dimethylamine, calculated barrier and reaction energy (gas phase, electronic energies; products apart; closed-shell steps only; machine-learned potential, ±0.6 kcal/mol)

(barrier, reaction energy; kcal/mol)
- CN(C)C(=N)CO → CNC.N#CCO: 60.0, 19.1
- CNCC(C)(O)C(C)C → CC(C)=C(C)O.CNC: 115.2, 23.7
- CN(C)C(O)(O)CC(F)F → CNC.O=C(O)CC(F)F: 33.3, 0.8
- C=C(C)CC(O)(O)N(C)C → C=C(C)CC(=O)O.CNC: 32.1, -0.4
- CC(=O)CCC(O)(O)N(C)C → CC(=O)CCC(=O)O.CNC: 33.4, -1.0
- CN(C)C(C)(O)O → C=C(O)O.CNC: 68.8, 26.4
- CCC(O)(O)N(C)C → CCC(=O)O.CNC: 31.7, -1.2
- CN(C)C(=N)CO → CNC.N=C1CO1: 62.9, 46.7
- CN(C)C(O)(O)CBr → CNC.O=C(O)CBr: 34.6, 3.4
- CCCC(N)(S)N(C)C → CCCC(=N)S.CNC: 55.7, 13.3
- CN(C)C(O)(O)CC(F)F → CNC.OC(O)=CC(F)F: 62.5, 24.9
- CN(C)C(C)(O)O → CC(=O)O.CNC: 32.2, -0.5